Calculated reaction energies (gas phase, electronic energies; reactants and products apart; ±0.6 kcal/mol)

Reactant: C[C@@H]1C[C@]1(S)OC#N
Product: CC1CC1=S.N=C=O
Reaction energy: -2 kcal/mol

Reactant: C[C@@H]1C[C@]1(S)OC#N
Product: CC1C=C1S.N=C=O
Reaction energy: 14 kcal/mol

Reactant: C[C@@H]1C[C@]1(S)OC#N
Product: C/C=C(/S)CN=C=O
Reaction energy: -31 kcal/mol

Reactant: C[C@@H]1C[C@]1(S)OC#N
Product: C=C(S)C(C)N=C=O
Reaction energy: -34 kcal/mol

Reactant: C[C@@H]1C[C@]1(S)OC#N
Product: CC1CC1=S.N#CO
Reaction energy: 23 kcal/mol

Reactant: N=CSC1=CN1.NC1=C(Cl)OC1
Product: N=CS[C@@H]1N[C@H]1[C@@]1(Cl)OCC1=N
Reaction energy: -77 kcal/mol

Reactant: N=CSC1=CN1.NC1=C(Cl)OC1
Product: NC1=COC1(Cl)NCSC1=CN1
Reaction energy: -20 kcal/mol